Calculated reactions, lowest barriers found (gas phase, electronic energies; products apart; closed-shell steps only; machine-learned potential)

# CSC(Cl)CCC(C)=O
- CS/C=C/CC(C)=O.Cl: activation energy 184 ± 3 kJ/mol   energy change +84 ± 3 kJ/mol
- C=C(O)CCC(Cl)SC: activation energy 290 ± 3 kJ/mol   energy change +49 ± 3 kJ/mol
- CSC(Cl)C/C=C(/C)O: activation energy 308 ± 3 kJ/mol   energy change +49 ± 3 kJ/mol
- C.CSC(Cl)CC=C=O: activation energy 375 ± 3 kJ/mol   energy change +118 ± 3 kJ/mol

* * *

# CC(Cl)c1ccccc1
- C=Cc1ccccc1.Cl: activation energy 215 ± 3 kJ/mol   energy change +75 ± 3 kJ/mol

* * *

# COc1ccc(C(Cl)CCl)cc1
- COc1ccc(/C=C/Cl)cc1.Cl: activation energy 217 ± 4 kJ/mol   energy change +69 ± 4 kJ/mol
- C=C(Cl)c1ccc(OC)cc1.Cl: activation energy 275 ± 4 kJ/mol   energy change +67 ± 4 kJ/mol
- ClC[C@H](Cl)[C@@H]1C=C[C@]2(C=C1)CO2: activation energy 393 ± 4 kJ/mol   energy change +151 ± 4 kJ/mol
- C=O.ClCC(Cl)c1ccccc1: activation energy 456 ± 4 kJ/mol   energy change +59 ± 4 kJ/mol

* * *

# O=CC[C@H](Cl)[C@H]1CO1
- Cl[C@H]1C[C@@H]2OC[C@H]1O2: activation energy 262 ± 2 kJ/mol   energy change -91 ± 2 kJ/mol
- O=CC/C(Cl)=C/CO: activation energy 276 ± 2 kJ/mol   energy change -44 ± 2 kJ/mol
- Cl.O=CC/C=C1/CO1: activation energy 291 ± 2 kJ/mol   energy change +104 ± 2 kJ/mol
- C=CO.Cl/C=C1\CO1: activation energy 330 ± 2 kJ/mol   energy change +181 ± 2 kJ/mol
- O=CCOC/C=C/Cl: activation energy 358 ± 9 kJ/mol   energy change +8 ± 2 kJ/mol

* * *

# FC(F)(F)CC(Cl)CCl
- Cl.FC(F)(F)/C=C/CCl: activation energy 260 ± 3 kJ/mol   energy change +84 ± 3 kJ/mol
- Cl.FC(F)(F)/C=C\CCl: activation energy 267 ± 3 kJ/mol   energy change +95 ± 3 kJ/mol
- Cl.FC(F)(F)C/C=C\Cl: activation energy 268 ± 3 kJ/mol   energy change +72 ± 3 kJ/mol
- Cl.FC(F)(F)C/C=C/Cl: activation energy 269 ± 3 kJ/mol   energy change +75 ± 3 kJ/mol
- C=C(Cl)CC(F)(F)F.Cl: activation energy 288 ± 3 kJ/mol   energy change +76 ± 3 kJ/mol
- F.FC(F)=CC(Cl)CCl: activation energy 307 ± 3 kJ/mol   energy change +128 ± 3 kJ/mol
- FC(F)(F)C(CCl)CCl: activation energy 405 ± 3 kJ/mol   energy change +8 ± 3 kJ/mol
- FCC(F)(F)C(Cl)CCl: activation energy 479 ± 3 kJ/mol   energy change +71 ± 3 kJ/mol

* * *

# CC(C)C(Cl)CCC(=O)O
- CC(C)=CCCC(=O)O.Cl: activation energy 215 ± 3 kJ/mol   energy change +78 ± 3 kJ/mol
- CC(C)/C=C/CC(=O)O.Cl: activation energy 236 ± 3 kJ/mol   energy change +86 ± 3 kJ/mol
- CC(C)C(Cl)CC=C(O)O: activation energy 316 ± 3 kJ/mol   energy change +101 ± 3 kJ/mol
- CC(C)C(Cl)CC=C=O.O: activation energy 331 ± 3 kJ/mol   energy change +163 ± 3 kJ/mol
- CCC(Cl)C(C)C.O=C=O: activation energy 347 ± 3 kJ/mol   energy change -19 ± 3 kJ/mol